Computed reactant, transition state and product (gas phase, electronic energies; ±0.03 eV)

C=C/C=C(\O)C(=O)/N=C(/C)O → C=C/C=C(O)/C(O)=N/C(C)=O ([1,5] hydrogen shift)

Reactant (Å):
C -2.4 -1.4 2.9
C -1.3 -1.8 2.2
C -0.7 -0.9 1.2
C 0.4 -1.3 0.4
O 1.0 -2.5 0.6
C 1.0 -0.4 -0.6
O 2.0 -0.9 -1.2
N 0.4 0.8 -0.8
C 0.9 1.5 -1.7
C 0.3 2.9 -2.0
O 1.9 1.3 -2.5
H -2.8 -2.1 3.7
H -2.9 -0.5 2.7
H -0.8 -2.7 2.4
H -1.1 0.0 1.0
H 1.7 -2.5 -0.0
H -0.5 3.1 -1.3
H -0.1 2.9 -3.0
H 1.1 3.6 -2.0
H 2.2 0.4 -2.2

Transition state (Å), 0.21 eV above it:
C -2.4 -1.5 2.9
C -1.3 -1.8 2.2
C -0.7 -0.9 1.2
C 0.4 -1.3 0.4
O 1.0 -2.4 0.6
C 0.9 -0.4 -0.6
O 1.9 -0.8 -1.2
N 0.3 0.8 -0.8
C 0.9 1.6 -1.8
C 0.3 2.9 -2.1
O 1.9 1.2 -2.4
H -2.7 -2.2 3.7
H -2.8 -0.5 2.8
H -0.8 -2.8 2.3
H -1.2 0.0 1.0
H 1.7 -2.4 -0.1
H -0.5 3.2 -1.4
H -0.1 2.9 -3.1
H 1.1 3.7 -2.1
H 2.1 0.1 -1.9

Product (Å), at 0.18 eV:
C -2.4 -1.5 2.9
C -1.3 -1.8 2.2
C -0.7 -0.9 1.2
C 0.4 -1.3 0.4
O 1.0 -2.4 0.6
C 0.9 -0.3 -0.6
O 2.0 -0.8 -1.2
N 0.4 0.8 -0.8
C 0.9 1.6 -1.8
C 0.3 2.9 -2.0
O 1.9 1.3 -2.5
H -2.7 -2.1 3.7
H -2.8 -0.5 2.8
H -0.8 -2.8 2.3
H -1.2 0.0 1.0
H 1.7 -2.5 -0.1
H -0.5 3.1 -1.3
H -0.1 2.9 -3.0
H 1.0 3.7 -2.0
H 2.2 -0.1 -1.9

Bond lengths, start to saddle to product (Å; atoms in order): O11-H20 0.99, 1.26, 1.52; O7-H20 1.63, 1.14, 1.02